Computed reactions and barriers (gas phase, electronic energies; relative to the pair in contact; products in contact; closed-shell steps only)

reactant: O=[C:2]([CH3:1])[O:3][OH:4].[Br-:5]
product: O=[C:2]([O-:3])[OH:4].[CH3:1][Br:5]
bonds: broken C1–C2, O3–O4; formed C1–Br5, C2–O4
barrier: 168 ± 9 kJ/mol
reaction energy: -206 ± 2 kJ/mol

reactant: O=C(Cc1ccco1)[O:1][OH:2].[Br-:3]
product: O=C(Cc1ccco1)[O-:1].[OH:2][Br:3]
bonds: broken O1–O2; formed O2–Br3
barrier: 76 ± 3 kJ/mol
reaction energy: -64 ± 3 kJ/mol

reactant: O=C(C[c:1]1ccc[o:2]1)OO.[Br-:3]
product: O=C(C/[C:1](=C\C=C/[O-:2])[Br:3])OO
bonds: broken C1–O2; formed C1–Br3
barrier: 244 ± 3 kJ/mol
reaction energy: 145 ± 3 kJ/mol

reactant: O=C(Cc1cc[cH:1][o:2]1)OO.[Br-:3]
product: O=C(C/C(=C/C=[CH:1]\[Br:3])[O-:2])OO
bonds: broken C1–O2; formed C1–Br3
barrier: 307 ± 3 kJ/mol
reaction energy: 123 ± 3 kJ/mol

reactant: O=C(OO)[CH2:1][c:2]1ccco1.[Br-:3]
product: [O-]C(OO)=[CH2:1].c1co[c:2]([Br:3])c1
bonds: broken C1–C2; formed C2–Br3
barrier: 316 ± 3 kJ/mol
reaction energy: 228 ± 3 kJ/mol

reactant: O=[C:1](C[CH:2]1C[O:3]1)OO.[Br-:4]
product: [O-][C@:1]1(OO)C[C@H:2]([Br:4])C[O:3]1
bonds: broken C2–O3; formed C1–O3, C2–Br4
barrier: 96 ± 3 kJ/mol
reaction energy: 39 ± 3 kJ/mol

reactant: O=[C:2]([CH2:1]C1CO1)[O:3][OH:4].[Br-:5]
product: C1OC1[CH2:1][Br:5].O=[C:2]([O-:3])[OH:4]
bonds: broken C1–C2, O3–O4; formed C1–Br5, C2–O4
barrier: 179 ± 9 kJ/mol
reaction energy: -206 ± 3 kJ/mol

reactant: CC(=O)[O:2][OH:3].[Cl-:1]
product: CC(=O)[O-:2].[Cl:1][OH:3]
bonds: broken O2–O3; formed Cl1–O3
barrier: 80 ± 2 kJ/mol
reaction energy: -36 ± 2 kJ/mol

reactant: O=C(O[OH:3])[CH3:1].[Cl-:2]
product: [ClH:2].[O-]C(O[OH:3])=[CH2:1]
bonds: broken C1–H4, O3–H5; formed Cl2–H5, H4–O3
barrier: 187 ± 2 kJ/mol
reaction energy: 183 ± 2 kJ/mol

reactant: O=[C:2]([CH3:1])[O:3][OH:4].[Cl-:5]
product: O=[C:2]([O-:3])[OH:4].[CH3:1][Cl:5]
bonds: broken C1–C2, O3–O4; formed C1–Cl5, C2–O4
barrier: 197 ± 9 kJ/mol
reaction energy: -200 ± 2 kJ/mol

reactant: O=[C:2](OO)[CH3:1].[Cl-:3]
product: [O-][CH:2](OO)[CH2:1][Cl:3]
bonds: broken C1–H4; formed C1–Cl3, C2–H4
barrier: 313 ± 2 kJ/mol
reaction energy: 193 ± 2 kJ/mol

reactant: O=C(C[SiH3])[O:1][OH:2].[Cl-:3]
product: O=C(C[SiH3])[O-:1].[OH:2][Cl:3]
bonds: broken O1–O2; formed O2–Cl3
barrier: 92 ± 2 kJ/mol
reaction energy: -51 ± 2 kJ/mol

reactant: [CH2:1]([C:2](=[O:3])[O:4][OH:5])[SiH3:6].[Cl-:7]
product: [CH2:1]([SiH3-:6][O:3][C:2](=[O:4])[OH:5])[Cl:7]
bonds: broken C1–C2, O4–O5; formed C1–Cl7, C2–O5, O3–Si6
barrier: 175 ± 9 kJ/mol
reaction energy: -233 ± 2 kJ/mol

reactant: O=[C:2]([CH2:1][SiH3])[O:3][OH:4].[Cl-:5]
product: O=[C:2]([O-:3])[OH:4].[SiH3][CH2:1][Cl:5]
bonds: broken C1–C2, O3–O4; formed C1–Cl5, C2–O4
barrier: 175 ± 9 kJ/mol
reaction energy: -217 ± 2 kJ/mol

reactant: N#[C-:2].NC[C:1](=O)OO
product: N#[C:2][C:1]([O-])(CN)OO
bonds: formed C1–C2
barrier: 22 ± 2 kJ/mol
reaction energy: -16 ± 2 kJ/mol

reactant: C[C:1](OO)=[O:2].O=P([O-])(O)[OH:3]
product: C[C:1](OO)([OH:2])[O:3]P(=O)([O-])O
bonds: broken O3–H4; formed C1–O3, O2–H4
barrier: 193 ± 3 kJ/mol
reaction energy: -19 ± 3 kJ/mol

reactant: O=[C:2]([CH3:1])[O:3][OH:4].[O-]P(O)(O)=[O:5]
product: O=P(O)(O)[O:5][CH3:1].O=[C:2]([O-:3])[OH:4]
bonds: broken C1–C2, O3–O4; formed C1–O5, C2–O4
barrier: 203 ± 9 kJ/mol
reaction energy: -212 ± 3 kJ/mol

reactant: CO[CH2:1]C(=O)OO.[F-:2]
product: CO/[CH:1]=C(/[O-])OO.[FH:2]
bonds: broken C1–H3; formed H3–F2
barrier: 7 ± 2 kJ/mol
reaction energy: -1 ± 2 kJ/mol

reactant: C[C:1](OO)=[O:2].[O+](=[CH2:3])[CH3:4]
product: C[CH:1](OO)[O:2][CH2:3][O+]=[CH2:4]
bonds: broken C4–H5; formed C1–H5, O2–C3
barrier: 155 ± 1 kJ/mol
reaction energy: 63 ± 1 kJ/mol

reactant: C=[O+:2][CH3:3].CC(OO)=[O:1]
product: C/C(OO)=[O+:1]/[CH3:3].C=[O:2]
bonds: broken O2–C3; formed O1–C3
barrier: 230 ± 2 kJ/mol
reaction energy: 30 ± 1 kJ/mol

reactant: C=[O+:3][CH3:4].CC(O[OH:2])=[O:1]
product: C=[O:3].CC(O[O:2][CH3:4])=[OH+:1]
bonds: broken O2–H5, O3–C4; formed O1–H5, O2–C4
barrier: 241 ± 1 kJ/mol
reaction energy: -12 ± 1 kJ/mol

reactant: C=[O+:2][CH3:3].N#CCC(=O)O[OH:1]
product: C=[OH+:2].N#CCC(=O)O[O:1][CH3:3]
bonds: broken O1–H4, O2–C3; formed O1–C3, H4–O2
barrier: 223 ± 3 kJ/mol
reaction energy: 16 ± 3 kJ/mol

reactant: C=[O+:2][CH3:3].CC#CCC(OO)=[O:1]
product: C=[O:2].CC#CC/C(OO)=[O+:1]\[CH3:3]
bonds: broken O2–C3; formed O1–C3
barrier: 58 ± 2 kJ/mol
reaction energy: -25 ± 2 kJ/mol

reactant: C=[O+:3][CH3:4].CC#CCC(O[OH:2])=[O:1]
product: C=[O:3].CC#CCC(O[O:2][CH3:4])=[OH+:1]
bonds: broken O2–H5, O3–C4; formed O1–H5, O2–C4
barrier: 67 ± 2 kJ/mol
reaction energy: -42 ± 2 kJ/mol

reactant: O=C[CH2:1]C(=O)OO.[O-]N=[O:2]
product: O=C/[CH:1]=C(\[O-])OO.O=N[OH:2]
bonds: broken C1–H3; formed H3–O2
barrier: 10 ± 3 kJ/mol
reaction energy: -23 ± 3 kJ/mol

reactant: O=C(OO)[CH2:1][CH:2]=O.[O-][N:4]=[O:3]
product: O=C(OO)[CH2:1][N:4]=O.O=[CH:2][O-:3]
bonds: broken C1–C2, O3–N4; formed C1–N4, C2–O3
barrier: 118 ± 3 kJ/mol
reaction energy: -16 ± 3 kJ/mol

reactant: O=C[CH2:1][C:2](=O)[O:3][OH:4].[O-]N=[O:5]
product: O=C[CH2:1][O:5]N=O.O=[C:2]([O-:3])[OH:4]
bonds: broken C1–C2, O3–O4; formed C1–O5, C2–O4
barrier: 171 ± 9 kJ/mol
reaction energy: -280 ± 3 kJ/mol